Calculated reaction energies (gas phase, no zero-point energy; products apart; from a machine-learned potential, ±0.02 eV)

C=CCOC(=S)CCCO
  C=CCOC1(S)CCCO1   ΔE 0.01 eV
  C=CCSC(=O)CCCO   ΔE -0.56 eV  ([3,3] sigmatropic shift)
  C=C=C.O=C(S)CCCO   ΔE 0.96 eV
  C=CCOC(=S)CC=C.O   ΔE 0.63 eV  (loss of water)
  C=CCOC(=S)CC.C=O   ΔE 0.80 eV  (loss of formaldehyde)

* * *

COC(=S)CC(C)C
  CSC(=O)CC(C)C   ΔE -0.60 eV  ([1,3] shift of a group)
  C=C(S)OC.C=CC   ΔE 1.84 eV  (loss of propene)
  CO/C(S)=C\C(C)C   ΔE 0.78 eV  ([1,3] hydrogen shift)
  CO/C(S)=C/C(C)C   ΔE 0.79 eV  ([1,3] hydrogen shift)
  CO[C@@]1(S)C[C@@H](C)C1   ΔE 0.82 eV
  C=O.CC(C)CC=S   ΔE 1.26 eV  (loss of formaldehyde)
  CC(C)C=C=S.CO   ΔE 1.55 eV  (loss of methanol)
  C=O.CC(C)C[C]S   ΔE 3.26 eV  (loss of formaldehyde)

* * *

CC(=S)OCS(C)=O
  CC(=O)SCS(C)=O   ΔE -0.73 eV  ([1,3] shift of a group)
  [CH2-][S+]1COC(C)(S)O1   ΔE 0.86 eV
  C=C([S-])OC[S+](C)O   ΔE 1.35 eV  ([1,6] hydrogen shift)
  CC(=S)O[CH-][S+](C)O   ΔE 1.19 eV  ([1,3] hydrogen shift)
  [CH2-][S+](O)COC(C)=S   ΔE 1.20 eV  ([1,3] hydrogen shift)
  C[S+]1[CH-]OC(C)(S)O1   ΔE 2.20 eV

* * *

C=C(C)COC(=S)CC#N
  C=C(C)CSC(=O)CC#N   ΔE -0.51 eV  ([1,3] shift of a group)
  CC1(C)COC(=S)C=C=N1   ΔE 1.09 eV
  C=C(C)CO.N#CC=C=S   ΔE 1.45 eV
  C=C1COC(S)(CC#N)C1   ΔE -0.15 eV
  C=C(C)COC(=S)C1C=N1   ΔE 1.71 eV
  CC1=COC(=S)CC(=N)C1   ΔE 0.05 eV

* * *

CC(=O)NCOC(=S)CC#N
  C/C(O)=N\COC(=S)CC#N   ΔE 0.54 eV  ([1,3] hydrogen shift)
  CC(=O)N1COC1(S)CC#N   ΔE 0.90 eV
  CC(=O)NCO.N#CC=C=S   ΔE 1.28 eV
  C=C(O)NCOC(=S)CC#N   ΔE 1.05 eV  ([1,3] hydrogen shift)
  C.N#CCC(=S)OCN=C=O   ΔE 0.79 eV  (loss of methane)

* * *

CCCOC(C)=S
  C=CC.CC(=O)S   ΔE 0.60 eV  (loss of propene)
  C=C(S)OCCC   ΔE 0.74 eV  ([1,3] hydrogen shift)
  C=CC.CC(O)=S   ΔE 0.68 eV  (loss of propene)
  CC=S.CCC=O   ΔE 0.99 eV
  C=C=S.CCCO   ΔE 1.59 eV
  C=O.CCC(C)=S   ΔE 1.13 eV  (loss of formaldehyde)